Ring closure (ring of 4): 12 computed examples (electronic energies, gas phase; closed-shell steps only; machine-learned potential)

barrier, reaction energy in eV
C=NC(=C)C(C)=C=O → CC(=C=O)C1=NCC1: 1.58 ± 0.03, 0.00 ± 0.02
C=C(N=O)OC → COC1=NOC1: 1.56 ± 0.09, -0.16 ± 0.09
N/C=C(\C=O)N=C=O → NC1C(=O)N=C1C=O: 2.26 ± 0.02, 1.49 ± 0.02
C=C(C)N=C=CC → C/C=C1\CC(C)=N1: 1.56 ± 0.02, -0.23 ± 0.02
C=C/C(=C\C)COCN → CC1CC=C1COCN: 2.10 ± 0.03, 0.40 ± 0.03
C=C/C(Cl)=N/C(=C)C → C=C(C)N1CC=C1Cl: 2.18 ± 0.02, 0.98 ± 0.02
CC=C=C/N=C/C → C/C=C1/C=NC1C: 1.37 ± 0.02, -0.30 ± 0.02
C=C1C(=O)CC(C)(Cl)C1=O → CC1(Cl)CC(=O)C2=C1OC2: 2.66 ± 0.03, 1.71 ± 0.03
CN(C)CN=C=S → C[N+]1(C)CN=C1[S-]: 1.16 ± 0.02, 1.13 ± 0.02
C=C(C#CC)C(C)=S → CC#CC1=C(C)SC1: 1.21 ± 0.02, -0.08 ± 0.02
C=C=C1CN(C)C1=C → C=C1CC2=C1CN2C: 3.00 ± 0.03, 1.50 ± 0.02
C=C1C(=C)C(C)(O)N1C → CN1C2=C(CC2)C1(C)O: 3.46 ± 0.03, 2.13 ± 0.03